[2+2] cycloaddition, calculated reaction energy (electronic energies, gas phase; relative to separate molecules; closed-shell steps only)

(reaction energy; eV)
- C=Cc1ccncc1.C=P(C)(C)C → CP1(C)(C)CCC1c1ccncc1: -0.59 ± 0.04
- C=CCF.C=P(C)(C)C → CP1(C)(C)CC(CF)C1: -0.49 ± 0.03
- C=C.C=P(C)(C)C → CP1(C)(C)CCC1: -0.44 ± 0.02
- C=CCN.C=P → NCC1CPC1: -1.38 ± 0.02
- BO.C=CCC=C → C=CCC1C[BH2-][OH+]1: 0.67 ± 0.02
- C=COC(C)=O.C=P → C=COC1(C)CPO1: -0.63 ± 0.02
- C=CB(O)O.C=P → OB(O)C1CCP1: -1.21 ± 0.02
- C=CCF.O=CO → O[C@@H]1OC[C@@H]1CF: 0.26 ± 0.02
- C=C.CC(=O)O → CC1(O)CCO1: 0.35 ± 0.01
- C#N.C=CC(F)F → FC(F)C1CC=N1: -0.07 ± 0.02